Computed reactions and their energies (gas phase, no zero-point energy; relative to separate molecules; from a machine-learned potential, ±0.04 eV)

CC=C1OCO1.O=C(F)C#CCl

| product | reaction energy (eV) |
|---|---|
| C=CC1(/C(=C/Cl)C(=O)F)OCO1 | -1.85 |
| C[C@@H]1C2(OCO2)O[C@]1(F)C#CCl | -0.55 |
| C/C=C1/OCOC(Cl)=C1C(=O)F | -2.98 |